Isomers, calculated energies in eV (gas phase, no zero-point energy; best shapes found; ±0.03 eV)

CC(C)C(N)(O)CC(=O)O < CC(C)C(N)(O)C=C(O)O < CC(C)C([NH3+])(O)/C=C(/[O-])O
0.00, 0.86, 1.59

CC(=O)C1OC=NC=C1C < CC(=O)C(=O)/C(C)=C\C=N < CC(=O)C1=C(C)[C@@H]2N[C@@H]2O1 < C=C(O)C1=C(C)[C@@H]2N[C@@H]2O1 < CC(=O)C(=O)[C@@H](C)[C@H]1C=N1 < CC(=O)/C(O)=C(\C)C1C=N1
0.00, 0.32, 0.76, 1.27, 1.34, 1.59

N=CC1=NCN(O)CC1 < C=NCC/C(C=N)=N/O < C=NC/[N+]([O-])=C(/C)C=N < C=NCN(O)C(=C)C=N
0.00, 0.48, 0.92, 1.14

NC(O)CC=O < N=CCC(O)O < NC(O)/C=C\O < N[C@@H]1C[C@@H](O)O1 < O[C@@H]1C[C@H](O)N1 < O[C@@H]1C[C@@H](O)N1
0.00, 0.12, 0.36, 0.50, 0.55, 0.67